Calculated reactions, lowest barriers found (gas phase, electronic energies; relative to separate molecules; machine-learned potential, ±0.03 eV)

product, barrier, reaction energy (eV)

From O=C1C=CO1.OC/C=C/[SiH3]
O=C1OC[C@H]1[C@@H](C=[SiH2])CO	1.15	-0.97
O=C=CCO[SiH2]/C=C/CO	1.23	-2.27